Calculated reactions, lowest barriers found (electronic energies, gas phase; relative to separate molecules; closed-shell steps only; ±4 kJ/mol)

From C=C(O)C(C)=S.C[C@@H]1CS[C@H]1C
* C/C(S)=C(\O)C[C@@]1(C)SC[C@H]1C, Ea = 232 kJ/mol; energy change -79 kJ/mol